Computed reactions, easiest found (gas phase, electronic energies; reactants and products apart; closed-shell steps only)

# CC1(F)CN1N.O=C(O)CP
  CC(F)CN(N)PCC(=O)O   Ea = 46 ± 2 kcal/mol, energy change -38 ± 1 kcal/mol


# CCC(=O)C1=CC(Cl)S1
  CCC(=O)C(=S)/C=C/Cl   Ea = 22 ± 1 kcal/mol, energy change -4 ± 1 kcal/mol
  CCC(=O)C1(Cl)C=CS1   Ea = 61 ± 2 kcal/mol, energy change 3 ± 1 kcal/mol


# C#C/C(F)=C(\F)C=O
  C#CC1(F)OC=C1F   Ea = 57 ± 1 kcal/mol, energy change 28 ± 1 kcal/mol
  C#CC(F)C(F)=C=O   Ea = 72 ± 1 kcal/mol, energy change 13 ± 1 kcal/mol
  C#CC#CF.O=CF   Ea = 81 ± 1 kcal/mol, energy change 32 ± 1 kcal/mol
  O=C/C(F)=C1C=C/1F   Ea = 100 ± 2 kcal/mol, energy change 21 ± 1 kcal/mol


# C[C@]1(F)SCC[C@@]12CO2
  C=C1SCCC12CO2.F   Ea = 52 ± 1 kcal/mol, energy change 15 ± 1 kcal/mol
  C[C@]12OC[C@@]1(F)CCS2   Ea = 56 ± 1 kcal/mol, energy change -6 ± 1 kcal/mol
  CC1(F)SCC=C1CO   Ea = 62 ± 1 kcal/mol, energy change -11 ± 1 kcal/mol
  C[C@]1(F)SCC[C@@H]1C=O   Ea = 62 ± 2 kcal/mol, energy change -20 ± 1 kcal/mol
  C=C(F)C1(CCS)CO1   Ea = 76 ± 1 kcal/mol, energy change 22 ± 1 kcal/mol
  C=C[C@]1([C@@](C)(F)S)CO1   Ea = 81 ± 2 kcal/mol, energy change 21 ± 1 kcal/mol
  C[C@]1(F)S[C@H]2C[C@]21CO   Ea = 84 ± 1 kcal/mol, energy change 14 ± 1 kcal/mol


# COC[C@H]1N=C[C@@H](C)O1
  COC/C=N/CC(C)=O   Ea = 60 ± 1 kcal/mol, energy change 3 ± 1 kcal/mol
  COCC1=[NH+][CH-]C(C)O1   Ea = 73 ± 1 kcal/mol, energy change 41 ± 1 kcal/mol


# CCC1BN1
  BN/C=C/C   Ea = 36 ± 1 kcal/mol, energy change -24 ± 1 kcal/mol
  C/C=C\BN   Ea = 44 ± 1 kcal/mol, energy change -37 ± 1 kcal/mol
  CCC1=[NH+][BH2-]1   Ea = 47 ± 1 kcal/mol, energy change 11 ± 1 kcal/mol
  BNC1CC1   Ea = 51 ± 1 kcal/mol, energy change -12 ± 1 kcal/mol
  CCBC=N   Ea = 55 ± 1 kcal/mol, energy change 6 ± 1 kcal/mol
  B/N=C\CC   Ea = 87 ± 2 kcal/mol, energy change -18 ± 1 kcal/mol
  BN=CCC   Ea = 88 ± 2 kcal/mol, energy change -17 ± 1 kcal/mol


# C=C1O[C@](C)(S)C[C@H]1C
  CC(=O)C(C)CC(C)=S   Ea = 38 ± 1 kcal/mol, energy change -4 ± 1 kcal/mol
  C=C(O)C(C)CC(C)=S   Ea = 40 ± 1 kcal/mol, energy change 10 ± 1 kcal/mol
  C=C(S)CC(C)C(C)=O   Ea = 55 ± 1 kcal/mol, energy change 2 ± 1 kcal/mol
  C=C1OC(C)=CC1C.S   Ea = 57 ± 1 kcal/mol, energy change 19 ± 1 kcal/mol
  C=C(S)CC(C)C(=C)O   Ea = 64 ± 1 kcal/mol, energy change 14 ± 1 kcal/mol
  C=C1O[C@H](C)[C@H](S)[C@H]1C   Ea = 84 ± 1 kcal/mol, energy change 3 ± 1 kcal/mol


# C[C@H]1CC(CO)=C(F)[C@H]1N
  CC1C=C(F)C(CO)=C1.N   Ea = 62 ± 1 kcal/mol, energy change 12 ± 1 kcal/mol
  C[C@H]1C[C@@]2(CO2)[C@@H](F)[C@H]1N   Ea = 74 ± 1 kcal/mol, energy change 9 ± 1 kcal/mol
  N[C@H]1[C@@H]2C[C@@](CO)(C2)[C@@H]1F   Ea = 78 ± 2 kcal/mol, energy change 8 ± 1 kcal/mol
  C[C@H]1C[C@]2(CO2)[C@H](F)[C@H]1N   Ea = 81 ± 1 kcal/mol, energy change 10 ± 1 kcal/mol
  C[C@H]1C[C@H](CO)[C@@]2(F)N[C@@H]12   Ea = 82 ± 1 kcal/mol, energy change 7 ± 1 kcal/mol